Reactions found by calculation (gas phase, no zero-point energy; relative to separate molecules; products apart, ions in contact; closed-shell steps only)

N[C@@]1(F)O[C@H:3]1Cl.O/C(C=[NH:1])=[CH:2]/S>>N[C@@]1(F)O[C@:3]1(Cl)[C@@H:2](S)/C(O)=C\[NH2:1]
broken C3–H4; formed N1–H4, C2–C3
activation energy 48.5 ± 0.9 kcal/mol, energy change -12.7 ± 0.8 kcal/mol

F[C@]1([NH2:3])O[C@H]1Cl.N=C/[C:1](O)=[CH:2]\S>>N=C[C@:1](O)([CH2:2]S)[NH:3][C@@]1(F)O[C@H]1Cl
broken N3–H4; formed C1–N3, C2–H4
activation energy 61.8 ± 0.8 kcal/mol, energy change -15.0 ± 0.9 kcal/mol

C=COC(C)[O:1][O:2][NH:3]CC>>C=COC(C)[O:1][NH+:3](CC)[O-:2]
broken O1–O2; formed O1–N3
activation energy 18.6 ± 2.1 kcal/mol, energy change -16.0 ± 0.7 kcal/mol

C1=[CH:2]C1=[O:1].CC[NH:3]N=O>>CC[N:3](N=O)[CH:2]1C=C1[OH:1]
broken N3–H4; formed O1–H4, C2–N3
activation energy 41.6 ± 0.7 kcal/mol, energy change -7.3 ± 0.6 kcal/mol

C=C[C@@H](C1=[CH:1][NH:2]1)[C@H](F)[CH3:3]>>C=C[C@H]1C(=[NH:2])[CH2:1][CH2:3][C@H]1F
broken C1–N2, C3–H4; formed C1–C3, C1–H4
activation energy 25.1 ± 0.6 kcal/mol, energy change -74.0 ± 0.6 kcal/mol

C[C@@H](F)[C@@H]([CH:2]=[CH2:1])[C:3]1=C[NH:4]1>>C[C@@H](F)[C@H]1[C@H:2]([CH3:1])[C@@:3]12C=[N:4]2
broken N4–H5; formed C1–H5, C2–C3
activation energy 31.8 ± 0.7 kcal/mol, energy change -18.1 ± 0.6 kcal/mol

F[C@@H:3]([C@@H:2](C=[CH2:1])C1=CN1)[CH3:4]>>C1=C(/[CH:2]=C/[CH3:1])N1.F[CH:3]=[CH2:4]
broken C2–C3, C4–H5; formed C1–H5
activation energy 61.0 ± 0.6 kcal/mol, energy change 20.2 ± 0.6 kcal/mol

CC(=C=[CH:1][Br:2])C#[C:3]CF>>CC(=C=[C:3](CF)[Br:2])C#[CH:1]
broken C1–Br2; formed Br2–C3
activation energy 46.3 ± 0.7 kcal/mol, energy change -0.7 ± 0.6 kcal/mol

FCC#CC(=C=[CH:2][Br:3])[CH3:1]>>FCC#CC(C#[CH:2])=[CH2:1].[BrH:3]
broken C1–H4, C2–Br3; formed Br3–H4
activation energy 48.9 ± 0.7 kcal/mol, energy change 20.1 ± 0.7 kcal/mol

CC(=C=[CH:1]Br)C#[C:2]CF>>CC(=C=[CH:2]CF)C#[C:1]Br
broken C1–H3; formed C2–H3
activation energy 66.1 ± 0.6 kcal/mol, energy change 4.3 ± 0.6 kcal/mol

C[C@@](F)(Br)CC[O:3][C@@H:1](C)[OH:2]>>CC(F)(Br)CC[OH:3].C[CH:1]=[O:2]
broken C1–O3, O2–H4; formed O3–H4
activation energy 46.8 ± 0.7 kcal/mol, energy change 13.6 ± 0.7 kcal/mol

C[C@@](F)(Br)CCO[C@@H:2]([CH3:1])[OH:3]>>CC(F)(Br)CCO[CH:2]=[O:3].[CH4:1]
broken C1–C2, O3–H4; formed C1–H4
activation energy 87.9 ± 0.7 kcal/mol, energy change -0.3 ± 0.7 kcal/mol

CO/[N:1]=C(\F)[CH:2](C)N>>CO[NH:1]/C(F)=[C:2](\C)N
broken C2–H3; formed N1–H3
activation energy 69.0 ± 0.6 kcal/mol, energy change 10.8 ± 0.6 kcal/mol

CO/N=[C:1](\[F:2])[CH:3](C)N>>CON=[C:1]=[C:3](C)N.[FH:2]
broken C1–F2, C3–H4; formed F2–H4
activation energy 77.7 ± 0.6 kcal/mol, energy change 29.0 ± 0.6 kcal/mol

C[O:1]/[N:2]=[C:3](\F)[CH:4](C)N>>C[CH:4]=[NH2+].C[O-:1].F[C:3]#[N:2]
broken O1–N2, C3–C4
activation energy 87.5 ± 2.1 kcal/mol, energy change 85.7 ± 2.1 kcal/mol

C=C1C[C@@H:1]([NH2:2])[C@@H:3](C)C(N)=N1>>C=C(C[CH:1]=[NH:2])/N=C(/N)[CH2:3]C
broken C1–C3, N2–H4; formed C3–H4
activation energy 104.0 ± 0.7 kcal/mol, energy change 19.6 ± 0.7 kcal/mol

C=C(C)[C:1](C)(C#[C:2]O)[S:3][CH2:4][OH:5]>>C=C(C)[C:1](C)=C=[C:2](O)[OH:5].[S:3]=[CH2:4]
broken C1–S3, C4–O5; formed C2–O5
activation energy 47.2 ± 0.8 kcal/mol, energy change 7.5 ± 0.8 kcal/mol

CC(C#CO)(SC[OH:3])[C:2](C)=[CH2:1]>>CC1(C#CO)SC[O:3][C:2]1(C)[CH3:1]
broken O3–H4; formed C1–H4, C2–O3
activation energy 51.5 ± 0.8 kcal/mol, energy change -14.6 ± 0.8 kcal/mol

C=C(C)C(C)(SCO)[C:1]#C[OH:2]>>C=C(C)C(C)(SCO)[CH:1]=C=[O:2]
broken O2–H3; formed C1–H3
activation energy 62.2 ± 0.8 kcal/mol, energy change -30.1 ± 0.8 kcal/mol

CO[C:3](C#[C:4]O)(CF)[N:2]=C=[CH2:1]>>CO[C:3](=C=[C:4](O)[CH2:1]C#[N:2])CF
broken N2–C3; formed C1–C4
activation energy 17.5 ± 0.8 kcal/mol, energy change -43.0 ± 0.8 kcal/mol

C=C=N[C:1](C#C[OH:2])(CF)[O:3]C>>C=C=N[C:1](=C=C=[O:2])CF.C[OH:3]
broken C1–O3, O2–H4; formed O3–H4
activation energy 48.6 ± 0.8 kcal/mol, energy change -2.6 ± 0.8 kcal/mol

C=C=NC(CF)(OC)[C:1]#C[OH:2]>>C=C=NC(CF)(OC)[CH:1]=C=[O:2]
broken O2–H3; formed C1–H3
activation energy 66.5 ± 0.8 kcal/mol, energy change -30.3 ± 0.8 kcal/mol

C=N[C@H](Cl)C[C@H]1C[C@H:1]([OH:2])[S:3]1>>C=N[C@H](Cl)C[C@@H](C[CH:1]=[O:2])[SH:3]
broken C1–S3, O2–H4; formed S3–H4
activation energy 43.8 ± 0.7 kcal/mol, energy change -5.1 ± 0.7 kcal/mol

C=N[C@H](Cl)C[C@H:1]1[CH2:2][C@H:3](O)[S:4]1>>C=NC(Cl)C[CH:1]=[S:4].O[CH:3]=[CH2:2]
broken C1–C2, C3–S4
activation energy 56.4 ± 2.1 kcal/mol, energy change 26.4 ± 0.7 kcal/mol

C=N[C@H](Cl)[CH2:1][C@H:2]1C[C@H](O)[S:3]1>>C=N[C@H](Cl)/[CH:1]=[CH:2]/C[C@H](O)[SH:3]
broken C1–H4, C2–S3; formed S3–H4
activation energy 61.5 ± 2.1 kcal/mol, energy change 4.0 ± 0.7 kcal/mol

C=N[C@H](Cl)C[C@@H]1S[C@@H:2]([OH:3])[CH2:1]1>>C=N[C@H](Cl)C[C@@H]1S[CH:2]=[CH:1]1.[OH2:3]
broken C1–H4, C2–O3; formed O3–H4
activation energy 72.6 ± 0.7 kcal/mol, energy change 16.6 ± 0.7 kcal/mol

C[O+:2]([CH3:1])[BH2-:3]O>>C[O:2][BH:3]O.[CH4:1]
broken C1–O2, B3–H4; formed C1–H4
activation energy 62.0 ± 0.4 kcal/mol, energy change -46.5 ± 0.3 kcal/mol